Isomers, calculated energies in kcal/mol (gas phase, electronic energies; best shapes found)

CCC1(C)NNCSS1 < CCSC1(C)NNCS1 < C=NNC(C)(S)SCC
0.0, 0.8 ± 0.6, 15.0 ± 0.6

CS[C@H]1P2S[C@@H]2C(=O)[C@@]1(C)Cl < CS[C@H]1P=C(S)C(=O)[C@@]1(C)Cl < CS[C@H]1PC(=S)C(=O)[C@@]1(C)Cl < C[SH+]C1P=C([S-])C(=O)C1(C)Cl
0.0, 11.6 ± 0.8, 23.4 ± 0.8, 54.2 ± 0.8

CC1=C(C)C(C)OC=C1 < CC1=COC(C)C=C1C < C=C1C(C)=CCOC1C < C/C=C(C)\C(C)=C/C=O < CC1=C[C@H]2O[C@@]2(C)[C@@H]1C < C=C/C(C)=C(/C)CC=O < CC1=C(C)[C@]2(C)C[C@@H]2O1 < CC1=CCO[C@H]2C[C@@]12C
0.0, 0.3 ± 0.4, 4.0 ± 0.4, 5.0 ± 0.4, 9.3 ± 0.4, 10.0 ± 0.4, 10.3 ± 0.4, 17.7 ± 0.4

CC1CN(O)C(F)=NN1S < C=CCN(O)C(F)/N=N/S < CC1CN(O)C(F)=[NH+]N1[S-]
0.0, 20.3 ± 0.7, 28.8 ± 0.7

N/C=N\OC=O < NC1ON1C=O < N[C@H]1O[C@H]2ON21
0.0, 28.2 ± 0.4, 44.5 ± 0.4

C=C(O)C1=COCO1 < C=C[C@]12OCO[C@H]1O2 < C=C=COCOC=O < C=C=C1OCOC1O < C=C=C(C=O)OCO < CC#COCOC=O
0.0, 7.8 ± 0.3, 10.6 ± 0.3, 13.1 ± 0.3, 13.6 ± 0.3, 15.3 ± 0.3

CCC/C(=C\F)C(C)=S < CC(=S)C(C)C/C=C\F < C[C@H]1C/C(=C\F)[C@]1(C)S
0.0, 1.5 ± 0.7, 8.6 ± 0.6

CC(Cl)(C=C=N)N=O < CC(Cl)=C=C(N)N=O < CC(=C=C(N)Cl)N=O < CC(Cl)(C#CN)N=O < CC1(Cl)C(=C=N)N1O
0.0, 3.7 ± 0.6, 7.6 ± 0.6, 14.1 ± 0.6, 21.3 ± 0.6

CN1CC(=O)C2=C1SCO2 < CN1C=C(OC=S)C(=O)C1 < Cn1cc(O)c2c1SCO2 < C=[O+]C1=C([S-])N(C)CC1=O < C[C@]12SCO[C@]13C(=O)CN23
0.0, 2.4 ± 0.7, 6.5 ± 0.7, 25.6 ± 0.7, 25.8 ± 0.7

CC1(O)CCNC(=O)C1=S < CC1(O)CCN=C(O)C1=S < CC1(O)CC=NC(O)=C1S
0.0, 8.2 ± 0.7, 13.2 ± 0.7